Computed reactions, easiest found (gas phase, no zero-point energy; relative to separate molecules; closed-shell steps only; machine-learned potential)

Start: C1OC2=NN1CP2
1. [C-]#[N+]N1COPC1; barrier 23.0 ± 0.5 kcal/mol, energy change -47.4 ± 0.5 kcal/mol


Start: CO[Si]1(O)C=C1.O=C1CC2=NB12
1. CO[Si@]1(O)C[C@@H]1[N+]1=BC(=O)C=[C-]1; barrier 32.6 ± 0.9 kcal/mol, energy change -27.0 ± 1.2 kcal/mol


Start: C=CCCN=S.CN(O)C(=N)F
1. N=C(F)N(O)CCCCCN=S; barrier 92.9 ± 2.2 kcal/mol, energy change -24.3 ± 2.2 kcal/mol